Computed reactions and their energies (gas phase, electronic energies; reactants and products apart; closed-shell steps only; machine-learned potential, ±3 kJ/mol)

CC(C)(ON)/C(F)=N/O

| product | reaction energy (kJ/mol) |
|---|---|
| CC(C)(C#[N+][O-])ON.F | 91 |
| CC1(C)ON/C1=N\O.F | 57 |
| CC(C)=C(F)NO.N=O | 166 |
| CC1(C)ONC1(F)NO | 30 |
| CC(C)=C(F)N=O.NO | 131 |

C=C1C(=C=CO)CNC1Cl

| product | reaction energy (kJ/mol) |
|---|---|
| C=C1C=NCC1=C=CO.Cl | 43 |
| C1=COCC2=CNCC=12.Cl | 162 |
| C=C1/C(=C\C=O)CNC1Cl | -92 |
| C#CC1=C(CO)C(Cl)NC1 | -5 |
| C#CC1=CNC(Cl)C1=C.O | 25 |
| CC1=CN=CC1=C=CO.Cl | 30 |
| C=CC(=C=CO)C/N=C/Cl | 68 |

C=CC(S)C(C)C

| product | reaction energy (kJ/mol) |
|---|---|
| CC(C)[C@@H]1S[C@H]1C | -32 |
| C/C=C/S.C=CC | 99 |
| CC(C)C1CCS1 | -12 |
| C=CC=S.CCC | 81 |
| C=CCC(C)(C)S | -5 |
| C=C[C@@H](C)[C@H](C)S | 1 |

CCP1CNCCC1=O

| product | reaction energy (kJ/mol) |
|---|---|
| C=NCP(CC)C(=C)O | 108 |
| C=NCC/C(O)=P\CC | 109 |
| C=C.OC1=PCNCC1 | 154 |
| C=CNCP(C=O)CC | 93 |
| CCP1CNCC=C1O | 46 |
| CCP1CN2CCC21O | 144 |
| C/C=P\CNCCC=O | 115 |

C#CC(S)C=N.N=CBCCN

| product | reaction energy (kJ/mol) |
|---|---|
| N=CC(S)=C=C[BH-](C=[NH2+])CCN | -151 |
| C#C[C@@H](C=N)S[C@@H](N)BCCN | -107 |
| N=CC(S)/C=C/[BH-](C#[NH+])CCN | -184 |

C=C(NC)ON.CC(=N)P

| product | reaction energy (kJ/mol) |
|---|---|
| C=C(ON)N(C)C(C)(N)P | -27 |